Isomers, calculated energies in kcal/mol (electronic energies, gas phase; best shapes found; ±0.7 kcal/mol)

isomer,energy
C[C@@H](N)[C@]1(C)CCC(=O)N1,0.0
CC[C@](C)(N=C=O)[C@@H](C)N,12.5
CC/C(C)=N\C(=O)C(C)N,20.6

isomer,energy
CC1=NOCC12CN2N,0.0
C=C1NOCC12CN2N,18.6
CC1=NOCC12[CH-]N2[NH3+],62.3